Easiest reactions found, calculated (gas phase, electronic energies)

{"reactant": "Cc1co[nH]sn1C#N", "reactions_ev": [{"product": "C/C(=C/[O-])N(C#N)[S+]=N", "barrier": 0.52, "reaction_energy": -0.19, "error": 0.09, "type": "ring opening"}]}

* * *

{"reactant": "O=C(O)CC1C[CH+]CCC1", "reactions_ev": [{"product": "[OH+]=C1C[C@@H]2CCC[C@H](C2)O1", "barrier": 1.14, "reaction_energy": 1.09, "error": 0.02, "type": "ring closure (ring of 6)"}, {"product": "O=C(O)CC1CC[CH+]CC1", "barrier": 1.2, "reaction_energy": -0.03, "error": 0.02}]}